Calculated reactions, lowest barriers found (electronic energies, gas phase; reactants and products apart; closed-shell steps only; machine-learned potential)

{
 "reactant": "C/C=C(/O)C(C)F",
 "reactions_kcal_mol": [
  {
   "product": "CCC(=O)C(C)F",
   "barrier": 59.1,
   "reaction_energy": -11.3,
   "error": 0.5,
   "type": "[1,3] hydrogen shift"
  },
  {
   "product": "C=C/C(O)=C\\C.F",
   "barrier": 70.1,
   "reaction_energy": 12.5,
   "error": 0.6,
   "type": "loss of hydrogen fluoride"
  },
  {
   "product": "CC=C=O.CCF",
   "barrier": 99.4,
   "reaction_energy": 18.8,
   "error": 0.5
  }
 ]
}


{
 "reactant": "CC#C[Si@H]1S[C@@H]1CC",
 "reactions_kcal_mol": [
  {
   "product": "CC#C[Si-]1[SH+]C1CC",
   "barrier": 40.2,
   "reaction_energy": 29.5,
   "error": 0.6,
   "type": "[1,2] hydrogen shift"
  },
  {
   "product": "CC#C[Si](=S)CCC",
   "barrier": 53.2,
   "reaction_energy": -14.6,
   "error": 2.1
  },
  {
   "product": "CC#C[SiH2]C(=S)CC",
   "barrier": 72.6,
   "reaction_energy": 19.3,
   "error": 0.6
  }
 ]
}


{
 "reactant": "CNC(Br)PN.COC(C)=S",
 "reactions_kcal_mol": [
  {
   "product": "CN[C@H](Br)P(N)S[C@@H](C)OC",
   "barrier": 32.1,
   "reaction_energy": -23.9,
   "error": 0.8,
   "type": "addition"
  },
  {
   "product": "CN[C@H](Br)PN[C@@](C)(S)OC",
   "barrier": 34.7,
   "reaction_energy": -2.3,
   "error": 0.8,
   "type": "addition"
  },
  {
   "product": "C.CNC(Br)PNC(=S)OC",
   "barrier": 86.2,
   "reaction_energy": -1.2,
   "error": 0.8
  }
 ]
}


{
 "reactant": "COC1CNN1.ClC=C(Cl)Cl",
 "reactions_kcal_mol": [
  {
   "product": "COC1CNN1/C(Cl)=C\\Cl.Cl",
   "barrier": 29.1,
   "reaction_energy": -9.4,
   "error": 0.8
  }
 ]
}


{
 "reactant": "CC1(C)CCNC1",
 "reactions_kcal_mol": [
  {
   "product": "CC1(C)[CH-]C[NH2+]C1",
   "barrier": 75.5,
   "reaction_energy": 70.1,
   "error": 0.5,
   "type": "hydrogen shift"
  },
  {
   "product": "C=NCC(C)(C)C",
   "barrier": 84.7,
   "reaction_energy": 9.9,
   "error": 2.1
  },
  {
   "product": "CC1(C)CC=NC1.[H][H]",
   "barrier": 102.8,
   "reaction_energy": 24.3,
   "error": 0.5,
   "type": "loss of hydrogen"
  },
  {
   "product": "C=NCCC(C)C",
   "barrier": 104.6,
   "reaction_energy": 12.3,
   "error": 0.5
  }
 ]
}


{
 "reactant": "CC(=O)[O+](C)C1=CCC1",
 "reactions_kcal_mol": [
  {
   "product": "CC(=O)/[O+]=C1\\CCC1C",
   "barrier": 45.5,
   "reaction_energy": -35.2,
   "error": 0.4,
   "type": "[1,3] shift of a group"
  },
  {
   "product": "C=C(O)[O+](C)C1=CCC1",
   "barrier": 84.7,
   "reaction_energy": 20.9,
   "error": 0.4,
   "type": "[1,3] hydrogen shift"
  }
 ]
}


{
 "reactant": "C=C1O[C@H]2O[C@]1(N)CS2",
 "reactions_kcal_mol": [
  {
   "product": "C=C1OC(O)SC=C1N",
   "barrier": 45.0,
   "reaction_energy": 7.0,
   "error": 0.7
  },
  {
   "product": "C=C1OC(SC)OC1=N",
   "barrier": 85.6,
   "reaction_energy": 5.4,
   "error": 0.6
  },
  {
   "product": "C=COC1OC(=N)CS1",
   "barrier": 89.9,
   "reaction_energy": 8.8,
   "error": 0.7
  }
 ]
}


{
 "reactant": "FC1=NCN=N1.OC1CC1=S",
 "reactions_kcal_mol": [
  {
   "product": "O[C@H]1C[C@]1(S)n1ncnc1F",
   "barrier": 18.1,
   "reaction_energy": -54.2,
   "error": 0.8,
   "type": "addition"
  },
  {
   "product": "O[C@H]1C[C@@H]1Sn1ncnc1F",
   "barrier": 19.1,
   "reaction_energy": -46.9,
   "error": 0.8,
   "type": "addition"
  },
  {
   "product": "OC1=C(SN2NCN=C2F)C1",
   "barrier": 35.4,
   "reaction_energy": 10.2,
   "error": 0.8,
   "type": "addition"
  }
 ]
}


{
 "reactant": "CSC[C@H](BO)[C@@H](C)S",
 "reactions_kcal_mol": [
  {
   "product": "C/C=C\\CSC.OBS",
   "barrier": 39.9,
   "reaction_energy": 4.8,
   "error": 0.6
  },
  {
   "product": "CSCCC(C)SBO",
   "barrier": 62.7,
   "reaction_energy": -18.2,
   "error": 0.6
  },
  {
   "product": "C=CC(BO)CSC.S",
   "barrier": 67.0,
   "reaction_energy": 22.4,
   "error": 0.6,
   "type": "loss of hydrogen sulfide"
  }
 ]
}


{
 "reactant": "N=C(CN)CF.NC1=C(Cl)OC1",
 "reactions_kcal_mol": [
  {
   "product": "N=C1CO[C@]1(Cl)[C@](N)(CN)CF",
   "barrier": 19.7,
   "reaction_energy": -33.2,
   "error": 0.8,
   "type": "addition"
  }
 ]
}


{
 "reactant": "CC(O)(/C=C/ON)NO",
 "reactions_kcal_mol": [
  {
   "product": "CC(/C=C/ON)=[NH+]/[O-].O",
   "barrier": 33.3,
   "reaction_energy": 7.0,
   "error": 0.6,
   "type": "loss of water"
  },
  {
   "product": "CC(/C=C/ON)=N\\O.O",
   "barrier": 53.1,
   "reaction_energy": -1.2,
   "error": 0.6,
   "type": "loss of water"
  },
  {
   "product": "C/C(O)=C\\CON.N=O",
   "barrier": 58.0,
   "reaction_energy": 32.9,
   "error": 0.7
  },
  {
   "product": "C/C(O)=N/C=C/ON.O",
   "barrier": 58.6,
   "reaction_energy": -29.7,
   "error": 0.6,
   "type": "loss of water"
  }
 ]
}


{
 "reactant": "C=C=NC(O)(Cl)C#CC",
 "reactions_kcal_mol": [
  {
   "product": "CC(=C=C(O)Cl)CC#N",
   "barrier": 21.7,
   "reaction_energy": -27.4,
   "error": 0.6,
   "type": "[3,3] sigmatropic shift"
  },
  {
   "product": "CC#CC(=O)Cl.CC#N",
   "barrier": 23.4,
   "reaction_energy": -25.5,
   "error": 0.6
  },
  {
   "product": "C=C=NC(=O)C#CC.Cl",
   "barrier": 25.0,
   "reaction_energy": 0.1,
   "error": 0.6,
   "type": "loss of hydrogen chloride"
  },
  {
   "product": "C=C=N.CC#CC(=O)Cl",
   "barrier": 44.8,
   "reaction_energy": 2.4,
   "error": 0.6
  }
 ]
}